Lowest calculated barriers found (gas phase, electronic energies; reactants and products apart; closed-shell steps only; machine-learned potential)

NC1CC(S)=C(C(=O)Br)O1

| product | barrier (eV) | reaction energy (eV) | kind |
|---|---|---|---|
| NC1CC(=S)/C(=C(\O)Br)O1 | 0.63 ± 0.03 | +0.29 ± 0.03 | [1,5] hydrogen shift |
| Br.NC1CC(=S)C(=C=O)O1 | 1.54 ± 0.03 | +1.36 ± 0.03 | loss of hydrogen bromide |
| N[C@@H]1C[C@@H]2S[C@]2(C(=O)Br)O1 | 2.06 ± 0.03 | +0.10 ± 0.03 |  |
| N[C@@H]1C[C@H]2S[C@@]2(C(=O)Br)O1 | 2.19 ± 0.03 | +0.26 ± 0.03 |  |

N=C1N=NC1=S.O=C=NN=S

| product | barrier (eV) | reaction energy (eV) | kind |
|---|---|---|---|
| N#N.N=C1N=NC12SSC2=O | 0.44 ± 0.03 | -3.93 ± 0.03 |  |
| O=C1N=NSC2(N=NC2=S)N1 | 0.67 ± 0.03 | -1.71 ± 0.03 | [4+2] cycloaddition |

CC(C)/C(Br)=C\Cl

| product | barrier (eV) | reaction energy (eV) | kind |
|---|---|---|---|
| Br.CC(C)=C=CCl | 3.05 ± 0.02 | +1.33 ± 0.02 | loss of hydrogen bromide |
| Br.CC(C)C#CCl | 3.14 ± 0.02 | +1.66 ± 0.02 | loss of hydrogen bromide |
| CC(C)(Br)/C=C/Cl | 3.40 ± 0.02 | -0.09 ± 0.02 |  |
| C.C=C/C(Br)=C\Cl | 3.48 ± 0.09 | +0.89 ± 0.02 | loss of methane |
| C[C@@H]1C[C@@]1(Br)CCl | 3.74 ± 0.09 | +0.29 ± 0.02 |  |

N[C@@H]1CC[C@@H](O)C1

| product | barrier (eV) | reaction energy (eV) | kind |
|---|---|---|---|
| NC1C=CCC1.O | 2.94 ± 0.02 | +0.50 ± 0.02 | loss of water |
| NC1CC=CC1.O | 2.96 ± 0.02 | +0.50 ± 0.02 | loss of water |
| N.OC1C=CCC1 | 3.05 ± 0.02 | +0.59 ± 0.02 | loss of ammonia |
| CCC(N)CC=O | 3.63 ± 0.02 | +0.21 ± 0.02 |  |
| CC(N)CCC=O | 3.64 ± 0.02 | +0.19 ± 0.02 |  |
| CCC(O)CC=N | 4.14 ± 0.02 | +0.25 ± 0.02 |  |
| CC(O)CCC=N | 4.27 ± 0.02 | +0.32 ± 0.02 |  |

CCC(CC)C(C)(F)S

| product | barrier (eV) | reaction energy (eV) | kind |
|---|---|---|---|
| CCC(CC)C(C)=S.F | 1.88 ± 0.03 | +0.37 ± 0.03 | loss of hydrogen fluoride |
| C=C(S)C(CC)CC.F | 2.34 ± 0.03 | +0.58 ± 0.03 | loss of hydrogen fluoride |
| CCC(CC)=C(C)S.F | 2.47 ± 0.03 | +0.46 ± 0.03 | loss of hydrogen fluoride |
| C=C(F)C(CC)CC.S | 2.92 ± 0.03 | +0.85 ± 0.03 | loss of hydrogen sulfide |
| CC(F)=S.CCCCC | 3.39 ± 0.03 | +0.66 ± 0.03 |  |

CO[C@@]1(O)C[C@H]1[C@@H](C)N

| product | barrier (eV) | reaction energy (eV) | kind |
|---|---|---|---|
| COC(=O)CCC(C)N | 2.25 ± 0.03 | -1.62 ± 0.03 |  |
| COC(=O)[C@@H](C)[C@@H](C)N | 2.26 ± 0.03 | -1.63 ± 0.03 |  |
| CO.C[C@@H](N)[C@@H]1CC1=O | 2.29 ± 0.03 | +1.05 ± 0.03 | loss of methanol |

C=N/C(C)=C(\NCC)C(C)N

| product | barrier (eV) | reaction energy (eV) | kind |
|---|---|---|---|
| C=C.C=N[C@@H](C)C(=N)[C@H](C)N | 2.68 ± 0.03 | +0.83 ± 0.03 | loss of ethylene |
| CCC/N=C(/C)C(=N)C(C)N | 2.84 ± 0.03 | -0.41 ± 0.03 | [1,5] shift of a group |

C=C(C)[C@@H](F)S[C@H](C)N

| product | barrier (eV) | reaction energy (eV) | kind |
|---|---|---|---|
| C=C(C)C(F)S.CC=N | 1.75 ± 0.03 | +0.86 ± 0.03 |  |